[R]CN=C=O with borane (addition): computed barriers against R (gas phase, electronic energies; relative to separate molecules; lowest routes found; from a machine-learned potential, ±0.5 kcal/mol)

R = chloro: B.O=C=NCCl → BO/C=N/CCl

| R | barrier (kcal/mol) | reaction energy (kcal/mol) |
|---|---|---|
| difluoromethyl | 3.4 | -40.8 |
| bromo | 3.9 | -40.0 |
| chloro | 4.0 | -39.8 |
| ethynyl | 3.5 | -39.6 |
| trifluoromethyl | 3.6 | -40.7 |
| chloromethyl | 3.7 | -39.4 |
| cyano | 3.7 | -41.5 |
| propynyl | 3.5 | -39.0 |